Lowest calculated barriers found (gas phase, no zero-point energy; products apart; ±3 kJ/mol)

N=C(OC#CP)C(=O)/C=C\N
1. N#CC(=O)/C=C\N.O=C=CP; barrier 101 kJ/mol   ΔE -87 kJ/mol
2. N=C[C@@H]1C(=O)[C@@]1(N)OC#CP; barrier 228 kJ/mol   ΔE 195 kJ/mol
3. N=c1oc2oc1=CC(N)C=2P; barrier 295 kJ/mol   ΔE 204 kJ/mol